Isomers, calculated energies in kJ/mol (gas phase, no zero-point energy; best shapes found; ±3 kJ/mol)

CC1(N)CCCC=C1C(=N)Cl < N=C(Cl)[C@@]12CCCC[C@]1(N)C2 < CC(=N)CCC/C=C/C(=N)Cl < C[C@@]12CCC[C@@H]([NH2+]1)/C2=C(/[NH-])Cl
0, 46, 60, 223

CN(Cc1ccc(C(F)(F)F)cc1)N=O < C/[N+](=C/c1ccc(C(F)(F)F)cc1)[N-]O < C=C1C=CC(C(F)(F)F)=CC1O/N=N/C
0, 106, 149